Isomers, calculated energies in kcal/mol (gas phase, no zero-point energy; best shapes found; machine-learned potential, ±0.5 kcal/mol)

N/N=C/C(=C\N=O)NO  0.0
N=NC1C(NO)=CN1O  26.1
N=NC1/C(=[NH+]/O)CN1[O-]  51.6

CCC1=NNCO1  0.0
C/C=C1\NNCO1  13.1
C/C=C1/NNCO1  19.5
CCC1=[NH+][N-]CO1  29.8
CCC1[N-][NH+]=CO1  30.0